Isomers, calculated energies in kcal/mol (gas phase, electronic energies; best shapes found; ±0.7 kcal/mol)

C=C(/C=[NH+]\[O-])C(O)(F)CC  0.0
C=C(CN=O)C(O)(F)CC  9.3
CC[C@@]1(F)O[C@]1(C)CN=O  19.9